Lowest calculated barriers found (gas phase, no zero-point energy; products apart; closed-shell steps only; machine-learned potential)

FC(F)(F)O[C@@H]1CC[C@H]1S

| product | reaction energy (kJ/mol) | barrier (kJ/mol) |
|---|---|---|
| FC(F)(F)OCCCC=S | -7 ± 3 | 293 ± 3 |
| CCC(C=S)OC(F)(F)F | -9 ± 3 | 295 ± 3 |
| C=C(OC(F)(F)F)C(C)S | -6 ± 3 | 381 ± 9 |

[SiH3][C@@H]1CC[C@H]1CCl

| product | reaction energy (kJ/mol) | barrier (kJ/mol) |
|---|---|---|
| [SiH3][C@@H]1CCC[C@H]1Cl | -81 ± 2 | 261 ± 2 |
| [SiH3]CCC/C=C\Cl | -14 ± 2 | 273 ± 9 |
| C=C([SiH3])C(C)CCl | -18 ± 2 | 314 ± 2 |
| ClCC1=CCC1.[SiH4] | +138 ± 2 | 337 ± 2 |

O[C@@H]1CC[C@H]1CF

| product | reaction energy (kJ/mol) | barrier (kJ/mol) |
|---|---|---|
| C=CCCC=O.F | +5 ± 2 | 208 ± 2 |
| C=C1CCC1O.F | +58 ± 2 | 272 ± 2 |
| FCC1=CCC1.O | +79 ± 2 | 319 ± 2 |
| FCC1C=CC1.O | +80 ± 2 | 321 ± 2 |
| CCC(C=O)CF | -48 ± 2 | 323 ± 2 |
| O=CCCCCF | -52 ± 2 | 326 ± 2 |
| O[C@@H]1CC[C@@H](F)C1 | -89 ± 2 | 340 ± 2 |

CC(=O)[C@@H]1CC[C@H]1N(C)C

| product | reaction energy (kJ/mol) | barrier (kJ/mol) |
|---|---|---|
| CC1=CCCC(N(C)C)O1 | -39 ± 3 | 148 ± 3 |
| C=CC(/C=C(/C)O)N(C)C | +43 ± 3 | 273 ± 9 |
| C/C(O)=C1/CCC1N(C)C | +51 ± 3 | 300 ± 3 |

NC(=O)[C@@H]1CC[C@H]1N

| product | reaction energy (kJ/mol) | barrier (kJ/mol) |
|---|---|---|
| N=C(O)[C@@H]1CC[C@H]1N | +55 ± 2 | 201 ± 2 |
| C=CC(N)=O.C=CN | +90 ± 2 | 250 ± 9 |
| N.NC(=O)C1C=CC1 | +100 ± 2 | 320 ± 2 |
| N=CCCCC(N)=O | -15 ± 2 | 354 ± 2 |
| N=C=O.NC1CCC1 | +86 ± 2 | 375 ± 2 |
| CCC(C=N)C(N)=O | -23 ± 2 | 380 ± 2 |

c1csc(C2CCC2)c1

| product | reaction energy (kJ/mol) | barrier (kJ/mol) |
|---|---|---|
| CC/C=C/c1cccs1 | -32 ± 3 | 288 ± 9 |
| C=CC(C)c1cccs1 | -13 ± 3 | 332 ± 9 |
| C=C(CC)c1cccs1 | -32 ± 3 | 336 ± 9 |
| S=C/C=C\C=C1CCC1 | +133 ± 3 | 346 ± 9 |
| C1=CC2CCCC=C1S2 | +124 ± 3 | 355 ± 9 |
| C1=C[C@@]2(SC1)[C@@H]1CC[C@@H]12 | +124 ± 3 | 374 ± 3 |
| C=C=CC(=S)C1CCC1 | +186 ± 3 | 449 ± 3 |